Loss of hydrogen fluoride, calculated (gas phase, no zero-point energy; products apart; closed-shell steps only; from a machine-learned potential, ±0.02 eV)

barrier, reaction energy in eV
O=C/C=C/C(O)F → F.O=C/C=C/C=O: 1.95, 0.35
CNCCC/N=C\F → C=NCC/C=N/C.F: 2.46, 0.54
CC1(C)CNCC1F → CC1(C)C=CNC1.F: 2.53, 0.42
O=C/C=C/C(O)CF → C=C(O)/C=C/C=O.F: 2.76, 0.14
CC/C(O)=N/C(C)F → C=C/N=C(\O)CC.F: 2.83, 0.79
C=CC(F)(Br)C(=C)N → C=C=C(Br)C(=C)N.F: 2.97, 0.97